Calculated relative energies of isomers, kcal/mol (gas phase, no zero-point energy; best shapes found)

isomer,energy
OCC1=CCOCN1,0
O[C@@]12C[C@@H]1COCN2,7 ± 1
C1CC2(CO2)NCO1,11 ± 1
C=N/C(=C\CO)CO,13 ± 1

---

isomer,energy
CC/C(COC)=N/O,0
CC/C(COC)=[NH+]/[O-],10 ± 1
CCC(COC)N=O,17 ± 1

---

isomer,energy
N=C1COB(O)O1,0
N#CCOB(O)O,5 ± 1
OB1N=C(O)CO1,9 ± 1
OB1OC[C]NO1,72 ± 1

---

isomer,energy
C=C1[BH2-][NH2+]C(C)(Br)/C1=N/C,0
BC(=C)/C(=N/C)C(C)(N)Br,26 ± 1
C[N+]1=C([C@@](C)(N)Br)[C@@]12[BH2-]C2,71 ± 1

---

isomer,energy
CC(C=O)NS,0
CC1COSN1,5 ± 1
C/C(=C\O)NS,8 ± 1

---

isomer,energy
CC(Br)(CCBr)C(N)=O,0
C/C(Br)=C(/N)OC(C)Br,28 ± 1
C/C(Br)=C(/N)OCCBr,33 ± 1

---

isomer,energy
C=C(Cl)C(C)=N,0
[C-]#[N+]C(C)(C)Cl,6 ± 1
CC1=NC1(C)Cl,17 ± 1
CC#[N+][C-](C)Cl,35 ± 1

---

isomer,energy
C=C(C)C(=C=O)C1=[C-][S+]1NO,0
C=C(C)C#COC#CSNO,26 ± 1
C=C(C)C#COC=C=[S+]N[O-],33 ± 1

---

isomer,energy
C[C@@H]1CS[C@](C)(N)[C@@H]1C,0
CC(=N)[C@@H](C)[C@H](C)CS,12 ± 1
C/C(N)=C(\C)C(C)CS,15 ± 1

---

isomer,energy
B1OCC2SCCN12,0
CC1=[N+](B[O-])CCS1,15 ± 1
C1=[N+]2CCS[BH-]2OC1,20 ± 1
[BH2-]1OCC2=[N+]1CCS2,31 ± 1
BOCC1N=CCS1,40 ± 1
[S-]CC[N+]1=CCOB1,61 ± 2
B1OCC2S[CH-]C[NH+]12,80 ± 1